Calculated relative energies of isomers, kJ/mol (electronic energies, gas phase; best shapes found; from a machine-learned potential, ±3 kJ/mol)

CC1(N=O)COC=N1  0
C/C(CN=O)=N/C=O  26
CC/C(N=O)=N\C=O  30

CN[C@@H]1CC(=N)[C@@H](F)S1  0
C=CSC(F)/C(N)=N/C  31
CN1[C@@H]2C[C@@]1(N)[C@@H](F)S2  38
C=C(N)C(F)S/C=N/C  42

O=C1N[C@@H]2C[C@H]1C=C[C@H]2C(F)(F)F  0
NC(=O)[C@H]1C=C[C@H](C(F)(F)F)C=C1  34
N=C1O[C@@H]2C[C@H]1C=C[C@H]2C(F)(F)F  63
NC(=O)[C@@H]1[C@H]2C=C(C(F)(F)F)C[C@H]21  66
NC(=O)C1=C[C@@H]2[C@H](C1)[C@H]2C(F)(F)F  67
N=C(O)[C@H]1C=C[C@H](C(F)(F)F)C=C1  86

CC(=O)O[C@H]1C=C[C@@H](CC#N)C=C1  0
CC(=O)O[C@@H]1C=C[C@@H]2[C@@H](C#N)[C@@H]2C1  21
CC(=O)OC1=C[C@H]2[C@@H](C1)[C@H]2CC#N  45

O=C1N[C@@H]2CC=C[C@H]1C2  0
NC(=O)C1C=CCC=C1  35
N=C1O[C@@H]2CC=C[C@H]1C2  62
NC(=O)C1=C[C@@H]2C[C@@H]2C1  74
N=C(O)C1C=CCC=C1  91
NC(O)=C1C=CCC=C1  96

CC1(O)CCCC=N1  0
C=NC1(C)CCCO1  58
C=CCC/N=C(/C)O  66
C=CCC(C)(O)N=C  101
C=N[C@@]1(C)C[C@@H](C)O1  111